Calculated relative energies of isomers, kcal/mol (gas phase, electronic energies; best shapes found; from a machine-learned potential)

isomer,energy
P[C@@]12OCC[C@@H]1S2,0.0
CCOC(=P)C=S,11.4 ± 0.5
CCOC(P)=C=S,23.4 ± 0.5
CCOC1=[PH]=C1S,30.6 ± 0.5

isomer,energy
C#C[C@@H](C)[C@]1(C)CCNSC1,0.0
C#CC(C)C(C)(C)CSN=C,15.2 ± 0.8
C#CC(C)C1(C)CC[NH+]([S-])C1,17.1 ± 0.8

isomer,energy
C=C(C(=O)O)C(C)O,0.0
C=C(C=O)C(C)(O)O,14.2 ± 0.3
C=C1C(O)CC1(O)O,34.1 ± 0.3

isomer,energy
C=NC(C)OCC(C)=N,0.0
CC1=NN(C)C(C)OC1,0.7 ± 0.6
C=C1COC(C)N(C)N1,13.3 ± 0.7
C=CN(C)/N=C(/C)CO,18.8 ± 0.6

isomer,energy
CCCC1(C(=O)Br)CCCC1,0.0
CCCC(=O)C1(Br)CCCC1,4.7 ± 0.8
CCCC(=O)[C@@H]1CCC[C@@H]1Br,5.0 ± 0.8
CC/C=C(\O)C1(Br)CCCC1,15.6 ± 0.8

isomer,energy
O=C1CC(=S)CCS1,0.0
CC(=O)SCC=C=S,18.6 ± 0.6
C=C1OC(=S)CCS1,18.9 ± 0.6
C=C1OC(S)=CCS1,27.1 ± 0.6
C=CC(=S)OC(C)=S,27.2 ± 0.6
C=CC(=S)OC(=C)S,34.3 ± 0.6
C=COC(=S)CC=S,35.1 ± 0.6
C1C[C@@]23O[C@@]2(CS3)S1,37.8 ± 0.6

isomer,energy
C[C@@]1(Br)OCC(=O)[C@@]1(C)CF,0.0
C[C@@]1(CF)C(=O)COC[C@@H]1Br,5.8 ± 0.8
C[C@@]1(CF)C(=O)COC[C@H]1Br,7.5 ± 0.8
C[C@]1(Br)[C@@H](O)C(=O)[C@@]1(C)CF,14.5 ± 0.8
C=C(Br)C(C)(CF)C(=O)CO,16.0 ± 0.8
C=C(Br)C(C)(CF)/C(O)=C/O,25.8 ± 0.8

isomer,energy
CC(C#N)(C=S)CO,0.0
C/C(=C/SC#N)CO,4.0 ± 0.6
CC1(CSC#N)CO1,10.9 ± 0.6

isomer,energy
O=CC1CCC(=O)C1,0.0
O=C1CC/C(=C\O)C1,7.9 ± 0.3
O=CC1C=C(O)CC1,10.4 ± 0.3
O=CC1CC=C(O)C1,11.1 ± 0.3
O=C1C[C@@H]2C[C@H]1[C@H]2O,21.5 ± 0.3
CCC(C=O)C=C=O,21.7 ± 0.3

isomer,energy
CCCC(C)OC(=O)O,0.0
CC[C@H](OC=O)[C@@H](C)O,17.5 ± 0.4
CC[C@H](O)[C@@H](C)OC=O,17.7 ± 0.4
CC[C@@H]1O[C@H](O)O[C@@H]1C,22.2 ± 0.4
C/C=C/C(C)OC(O)O,32.8 ± 0.4